Lowest calculated barriers found (electronic energies, gas phase; products apart; closed-shell steps only; from a machine-learned potential)

From C/C=C(\SN)P(C)O
- C=CC(=S)P(C)O.N: Ea = 1.92 ± 0.02 eV   reaction energy 0.25 ± 0.02 eV  (loss of ammonia)
- C=P/C(=C/C)SN.O: Ea = 2.66 ± 0.02 eV   reaction energy 1.56 ± 0.02 eV  (loss of water)
- C/C=C\SN.CP=O: Ea = 2.76 ± 0.02 eV   reaction energy 1.06 ± 0.03 eV
- C.C=C/C(=P/O)SN: Ea = 3.65 ± 0.03 eV   reaction energy 0.75 ± 0.02 eV  (loss of methane)


From C/C(O)=C/C(C)=C\Cl
- CC(=O)/C=C(/C)CCl: Ea = 1.22 ± 0.02 eV   reaction energy -0.32 ± 0.02 eV  ([1,5] hydrogen shift)
- C.C/C(C=C=O)=C/Cl: Ea = 4.06 ± 0.02 eV   reaction energy 0.64 ± 0.02 eV  (loss of methane)


From C=C[C@@](CS)(NN)[C@@H](C)O
- C[C@@H](O)[C@]1(NN)CCSC1: Ea = 2.38 ± 0.09 eV   reaction energy -0.86 ± 0.03 eV
- C[C@@H](O)[C@@]1(NN)CS[C@@H]1C: Ea = 2.47 ± 0.09 eV   reaction energy -0.36 ± 0.03 eV
- C=CC(C=C)(CS)NN.O: Ea = 3.18 ± 0.03 eV   reaction energy 0.82 ± 0.03 eV  (loss of water)
- C=CC(CS)NN.CC=O: Ea = 3.60 ± 0.03 eV   reaction energy 0.68 ± 0.03 eV  (loss of acetaldehyde)


From C/C=N\[C@@](C)(F)[C@@H](C)O
- CC/N=C(\C)F.CC=O: Ea = 2.34 ± 0.03 eV   reaction energy 0.52 ± 0.03 eV  (loss of acetaldehyde)
- C.C/C=N\C(C)(F)C=O: Ea = 4.07 ± 0.03 eV   reaction energy 0.71 ± 0.03 eV  (loss of methane)